Isomers, calculated energies in kcal/mol (electronic energies, gas phase; best shapes found; ±0.6 kcal/mol)

CC/C(C)=C/C(=O)F < C=C(CC)CC(=O)F < C=C(/C=C(/O)F)CC < CCC1=CC(O)(F)C1 < CC1(/C=C(/O)F)CC1
0, 5, 25, 29, 34